Easiest reactions found, calculated (gas phase, no zero-point energy; reactants and products apart; closed-shell steps only; machine-learned potential)

Start: NS[BH2-]C=[NH2+].O=C(O)CF
  [NH2+]=C[BH2-]SNC(O)(O)CF   Ea = 1.47 ± 0.03 eV, energy change -0.17 ± 0.03 eV  (addition)
  NS[BH2-]/C=[NH+]/C(O)(O)CF   Ea = 1.68 ± 0.03 eV, energy change -0.09 ± 0.03 eV  (addition)
  O.[NH2+]=C[BH2-]SNC(=O)CF   Ea = 1.71 ± 0.03 eV, energy change -0.60 ± 0.03 eV

Start: C/C=C\C=C(\Cl)SC
  C=C/C=C\C(Cl)SC   Ea = 1.71 ± 0.03 eV, energy change 0.15 ± 0.02 eV  ([1,5] hydrogen shift)
  CS[C@]1(Cl)C=C[C@H]1C   Ea = 2.05 ± 0.03 eV, energy change 0.44 ± 0.02 eV  (ring closure (ring of 4))
  [CH2-][S+]1C(Cl)=CC1CC   Ea = 2.64 ± 0.03 eV, energy change 2.15 ± 0.02 eV
  C.CC=C=CC(=S)Cl   Ea = 3.22 ± 0.09 eV, energy change 1.13 ± 0.02 eV  (loss of methane)
  CCC1C=C(Cl)SC1   Ea = 3.93 ± 0.03 eV, energy change -0.63 ± 0.02 eV

Start: CCC=C=C(N)C(C)=C(O)O
  CC/C=C\C(N)=C(\C)C(=O)O   Ea = 0.29 ± 0.03 eV, energy change -1.51 ± 0.03 eV  ([1,5] hydrogen shift)
  CCC=C=C=C(C)C(=O)O.N   Ea = 1.34 ± 0.03 eV, energy change 0.21 ± 0.03 eV  (loss of ammonia)
  CCC=C=C([NH3+])/C(C)=C(/[O-])O   Ea = 1.96 ± 0.04 eV, energy change 0.98 ± 0.03 eV
  CCC=C=C(N)C(C)=C=O.O   Ea = 2.16 ± 0.03 eV, energy change 0.81 ± 0.03 eV  (loss of water)

Start: C#CC(=N)CC(C)(C)N
  C#C/C(N)=C/C(C)(C)N   Ea = 2.24 ± 0.03 eV, energy change -0.01 ± 0.03 eV
  C#CC(=C)N.C=C(C)N   Ea = 2.32 ± 0.03 eV, energy change 1.00 ± 0.03 eV
  C=C1CC(C)(N)CC1=N   Ea = 3.07 ± 0.09 eV, energy change -1.36 ± 0.03 eV
  C=C1NC(C)(C)CC1=N   Ea = 3.18 ± 0.03 eV, energy change -1.43 ± 0.03 eV
  C=C=C1CC(C)(C)NN1   Ea = 3.74 ± 0.03 eV, energy change 0.52 ± 0.03 eV
  C=C1N=C1CC(C)(C)N   Ea = 3.94 ± 0.03 eV, energy change 0.58 ± 0.03 eV

Start: C/C=C(/C)C1(Cl)C=C1
  C/C=C(/C)C1=CC1Cl   Ea = 0.97 ± 0.03 eV, energy change -0.33 ± 0.02 eV  ([1,3] shift of a group)
  C=C[C@]1(C)[C@@H]2C[C@@]21Cl   Ea = 1.89 ± 0.02 eV, energy change -0.06 ± 0.02 eV
  CC1=C(Cl)C=CC1C   Ea = 1.90 ± 0.02 eV, energy change -2.24 ± 0.02 eV  ([1,3] shift of a group)

Start: C[C@]1([Si@](C)(N)CF)CNO1
  C=N.CC(=O)[Si](C)(N)CF   Ea = 1.57 ± 0.09 eV, energy change -1.26 ± 0.03 eV  (retro-[2+2] cycloaddition)

Start: CC(C)(C)C#CC([SiH3])=S
  CC(C)(C)C#CC(=[SiH2])S   Ea = 2.20 ± 0.09 eV, energy change 0.77 ± 0.03 eV  ([1,3] hydrogen shift)
  CC(C)(C)C=C=C1[SiH2]S1   Ea = 2.20 ± 0.03 eV, energy change -0.64 ± 0.03 eV
  CC(C)(C)C([SiH3])=C=C=S   Ea = 2.27 ± 0.09 eV, energy change -0.06 ± 0.03 eV  ([1,3] shift of a group)
  CC1(C)CC1=C=C([SiH3])S   Ea = 2.82 ± 0.03 eV, energy change 0.60 ± 0.03 eV
  CC1(C)CC1C1=C([SiH3])S1   Ea = 3.30 ± 0.03 eV, energy change 0.58 ± 0.03 eV

Start: CC/C(C)=C(\C)CC(C)N
  CC[C@]1(C)N[C@H](C)C[C@H]1C   Ea = 3.36 ± 0.03 eV, energy change -0.51 ± 0.03 eV
  CC[C@]1(C)N[C@@H](C)C[C@H]1C   Ea = 4.20 ± 0.03 eV, energy change -0.52 ± 0.03 eV

Start: CC(=O)ONCC(F)(F)F
  CC(=O)O.N=CC(F)(F)F   Ea = 1.87 ± 0.03 eV, energy change -0.83 ± 0.03 eV  (loss of acetic acid)

Start: CC(=O)ONCS(C)=O
  CC(=O)O.CS(=O)C=N   Ea = 1.76 ± 0.03 eV, energy change -1.07 ± 0.03 eV  (loss of acetic acid)
  [CH2-][S+](O)CNOC(C)=O   Ea = 2.27 ± 0.03 eV, energy change 1.23 ± 0.03 eV  ([1,3] hydrogen shift)
  CC(=O)ON[CH-][S+](C)O   Ea = 2.46 ± 0.03 eV, energy change 1.06 ± 0.03 eV  ([1,3] hydrogen shift)
  C[S+]1[CH-]NOC(C)(O)O1   Ea = 2.54 ± 0.03 eV, energy change 1.86 ± 0.03 eV

Start: NC(OCO)ONF
  F.N=COCO.N=O   Ea = 0.80 ± 0.02 eV, energy change -0.19 ± 0.02 eV
  C=O.NC(O)ONF   Ea = 2.33 ± 0.02 eV, energy change 0.68 ± 0.02 eV  (loss of formaldehyde)
  N=CONF.OCO   Ea = 2.49 ± 0.02 eV, energy change 0.65 ± 0.02 eV

Start: C=NC(=S)[C@](C)(CN)[C@H](C)O
  C=N/C(S)=C(/C)CN.CC=O   Ea = 1.56 ± 0.03 eV, energy change 0.97 ± 0.03 eV  (loss of acetaldehyde)
  C=NC(=S)C(C)CN.CC=O   Ea = 3.88 ± 0.03 eV, energy change 0.66 ± 0.03 eV  (loss of acetaldehyde)